Isomers, calculated energies in kJ/mol (electronic energies, gas phase; best shapes found; from a machine-learned potential, ±3 kJ/mol)

| isomer | energy |
|---|---|
| COC(=N)C(N)(O)CC=S | 0 |
| COC(=N)C(C)(N)OC=S | 4 |
| COC(=N)[C@]1(N)C[C@H](S)O1 | 33 |